Computed barriers and reaction energies (gas phase, electronic energies; reactants and products apart; closed-shell steps only; machine-learned potential)

CSC(S)C1=C[O:1][CH2:2]1>>CSC(S)C(C=[O:1])=[CH2:2]
broken O1–C2
Ea = 1.23 ± 0.02 eV, ΔE = -1.21 ± 0.02 eV

C[S:1][CH:2](C1=COC1)[SH:3]>>C1=C([CH:2]=[S:3])CO1.C[SH:1]
broken S1–C2, S3–H4; formed S1–H4
Ea = 1.71 ± 0.02 eV, ΔE = +0.57 ± 0.02 eV

CS[CH:1](C1=C[O:3][CH2:4]1)[SH:2]>>CS/[CH:1]=C(\C=[O:3])[CH2:4][SH:2]
broken C1–S2, O3–C4; formed S2–C4
Ea = 1.74 ± 0.03 eV, ΔE = -1.31 ± 0.02 eV


C=C(CC)O[C:1](CC)([NH2:2])[Cl:3]>>C=C(CC)O[C:1](CC)=[NH:2].[ClH:3]
broken C1–Cl3, N2–H4; formed Cl3–H4
Ea = 0.57 ± 0.03 eV, ΔE = +0.40 ± 0.03 eV

C=C(CC)[O:1][C:2](Cl)(CC)[NH2:3]>>C=C(CC)[OH:1].CC[C:2](Cl)=[NH:3]
broken O1–C2, N3–H4; formed O1–H4
Ea = 1.91 ± 0.03 eV, ΔE = +0.43 ± 0.03 eV

C=C(CC)O[C:1]([NH2:2])([Cl:3])[CH2:4]C>>C=C(CC)O/[C:1]([NH2:2])=[CH:4]/C.[ClH:3]
broken C1–Cl3, N2–H5, C4–H6; formed N2–H6, Cl3–H5
Ea = 3.29 ± 0.03 eV, ΔE = +0.82 ± 0.03 eV

C=C(CC)O[C:1]([NH2:2])([Cl:3])[CH2:4]C>>C=C(CC)O/[C:1]([NH2:2])=[CH:4]\C.[ClH:3]
broken C1–Cl3, N2–H5, C4–H6; formed N2–H6, Cl3–H5
Ea = 3.54 ± 0.03 eV, ΔE = +0.81 ± 0.03 eV


C#CC=[C:2]=[CH:1]Cl.C[C@H]1O[Si@@H:3]1C>>C#C/C=[CH:2]\[C@H:1](Cl)[Si@:3]1(C)O[C@@H]1C
broken Si3–H4; formed C1–Si3, C2–H4
Ea = 1.45 ± 0.03 eV, ΔE = -2.13 ± 0.03 eV

C[Si@@H]1[C@@H:3](C)[O:4]1.ClC=C=C[C:1]#[CH:2]>>C[Si@@H]1[C@@H:3](C)[CH:2]=[C:1](C=C=CCl)[O:4]1
broken C3–O4; formed C1–O4, C2–C3
Ea = 1.79 ± 0.03 eV, ΔE = -3.46 ± 0.03 eV


CO[C:1](CP)=[O:2].P/C=C(/Cl)[NH2:3]>>CO[C:1](CP)([OH:2])[NH:3]/C(Cl)=C\P
broken N3–H4; formed C1–N3, O2–H4
Ea = 2.00 ± 0.03 eV, ΔE = +0.27 ± 0.03 eV

CO[C:1](CP)=[O:2].N/[C:3](Cl)=C\[PH2:4]>>CO[C@@H:1](CP)[O:2][C@@:3](N)(Cl)C=[PH:4]
broken P4–H5; formed C1–H5, O2–C3
Ea = 2.12 ± 0.03 eV, ΔE = +0.74 ± 0.03 eV


c1ncc(C([CH3:1])=[O:2])s1>>c1ncc(C(=[CH2:1])[OH:2])s1
broken C1–H3; formed O2–H3
Ea = 2.95 ± 0.02 eV, ΔE = +0.56 ± 0.02 eV

CC(=O)[c:2]1scn[cH:1]1>>CC(=O)[CH:2]1SC=N[C:1]1
broken C1–H3; formed C2–H3
Ea = 3.62 ± 0.02 eV, ΔE = +3.21 ± 0.09 eV

O=C(c1scn[cH:1]1)[CH3:2]>>[O-]C(C1=[S+]C=N[CH2:1]1)=[CH2:2]
broken C2–H3; formed C1–H3
Ea = 3.62 ± 0.02 eV, ΔE = +2.66 ± 0.09 eV

O=C([c:1]1cn[cH:2]s1)[CH3:3]>>O=C1[C:1]2(C=N[CH2:2]S2)[CH2:3]1
broken C3–H4; formed C1–C3, C2–H4
Ea = 4.32 ± 0.02 eV, ΔE = +2.23 ± 0.02 eV

CC(=O)[c:2]1[cH:1]nc[s:3]1>>CC(=O)[CH:2]=[C:1]=NC=[S:3]
broken C1–H4, C2–S3; formed C2–H4
Ea = 4.49 ± 0.02 eV, ΔE = +1.87 ± 0.02 eV


N=C1[O:1][C:2]1(P)[OH:3].SC1=NCNO1>>N=C([OH:1])[C:2](P)=[O:3].SC1=NCNO1
broken O1–C2, O3–H4; formed O1–H4
Ea = -0.59 ± 0.04 eV, ΔE = -1.52 ± 0.04 eV


CSC[C:2](C)(/N=[CH:1]/C)[CH2:3][CH3:4]>>CSC/[C:2](C)=N/[CH2:1]C.[CH2:3]=[CH2:4]
broken C2–C3, C4–H5; formed C1–H5
Ea = 2.55 ± 0.03 eV, ΔE = +1.08 ± 0.03 eV

CC[C:3](C)(CSC)/[N:2]=[CH:1]/C>>CC[CH:3](C)CSC.C[C:1]#[N:2]
broken C1–H4, N2–C3; formed C3–H4
Ea = 3.25 ± 0.09 eV, ΔE = -0.01 ± 0.03 eV


CN1[C@H](N)C(C)(C)[C@@H:2]([OH:3])[O:1]1>>CN(C(N)C(C)(C)[CH:2]=[O:3])[OH:1]
broken O1–C2, O3–H4; formed O1–H4
Ea = 1.86 ± 0.03 eV, ΔE = +0.33 ± 0.03 eV

CC1(C)[C@@H](N)[N:2]([CH3:1])[O:3][C@@H]1O>>CC(C)(C(N)[N:2]=[CH2:1])C(O)[OH:3]
broken C1–H4, N2–O3; formed O3–H4
Ea = 2.50 ± 0.03 eV, ΔE = -1.06 ± 0.03 eV